Reactions found by calculation (electronic energies, gas phase; from a machine-learned potential, ±0.03 eV)

reactant: CC/C(=C(\C)C(N)=[O:2])[CH3:1]
product: CCC(/C(C)=C(/N)[OH:2])=[CH2:1]
bonds: broken C1–H3; formed O2–H3
reaction energy: 0.87 eV
barrier: 1.60 eV

reactant: CC/C(C)=C(\C)C([NH2:1])=[O:2]
product: CC/C(C)=C(\C)C(=[NH:1])[OH:2]
bonds: broken N1–H3; formed O2–H3
reaction energy: 0.46 eV
barrier: 1.92 eV